Calculated relative energies of isomers, kJ/mol (electronic energies, gas phase; best shapes found)

| isomer | energy |
|---|---|
| CO/N=C1/CCC1=O | 0 |
| C1ON=C2CCC2O1 | 14 ± 3 |
| COC1=CC/C1=N\O | 48 ± 2 |
| COC1=C(N=O)CC1 | 76 ± 2 |
| C=C(N=O)C(=C)OC | 81 ± 9 |